Calculated relative energies of isomers, kcal/mol (electronic energies, gas phase; best shapes found; from a machine-learned potential)

C=CSC(=O)Br < O=C(Br)CC=S < C=CC(=O)SBr < C=COC(=S)Br < Br[C@]12OC[C@H]1S2
0.0, 2.0 ± 0.4, 2.1 ± 0.4, 18.8 ± 0.4, 37.3 ± 0.4

CC1COCC1=O < CC1COC=C1O < C[C@H]1C[C@@]1(O)C=O < CCCOC=C=O < CC1=C(O)[CH-][OH+]C1
0.0, 13.6 ± 0.3, 14.9 ± 0.3, 31.8 ± 0.3, 85.3 ± 0.3

N#CCC=C=C(O)CN < C#CC(O)(CN)N=C=C < C#CN1C(=C)C1(O)CN
0.0, 31.2 ± 0.6, 53.4 ± 0.6

N#Cc1ccc(CC(=N)N)cc1 < N#CC1=CC=C2CC(=N)NC2C1 < N#CC1=C[C@H]2N=C(N)C[C@@H]2C=C1 < N#CC1=C[C@H]2N[C@H](N)C=C2C=C1 < N#CC1=CCC2(C=C1)CC(N)=N2
0.0, 20.3 ± 0.8, 25.6 ± 0.8, 36.7 ± 0.8, 40.2 ± 0.8

CC(C)(C)C(=N)Cc1ccc(Cl)cc1 < CC(C)(C)C1=NC2CC(Cl)=CC=C2C1 < CC(C)(C)[C@H]1N[C@H]1c1ccc(Cl)cc1
0.0, 15.9 ± 1.0, 17.4 ± 1.0

N=C(CCO)CC(F)(F)F < N/C(=C\CO)CC(F)(F)F < N/C(=C/CO)CC(F)(F)F < N=C(CCO)C(F)(F)CF
0.0, 2.8 ± 0.7, 4.3 ± 0.7, 16.7 ± 0.7